Isomers by computed energy, eV (gas phase, no zero-point energy; best shapes found)

C=C1SC(C)C/C1=C(/C)Cl < C#C[C@@H]1C[C@H](C)S[C@]1(C)Cl < C#C/C(CC(C)S)=C(\C)Cl < C[C@@H]1CC([C@@H](C)Cl)=C=CS1 < C=C=C(CC(C)S)C(=C)Cl
0.00, 0.77 ± 0.03, 1.37 ± 0.03, 1.43 ± 0.03, 1.50 ± 0.03

CC1CC(C)(C)CO1 < C/C=C/C(C)(O)CC < C/C=C/C(C)(C)CO < C/C=C/C(O)C(C)C < CCC1OCC1(C)C
0.00, 0.34 ± 0.01, 0.43 ± 0.01, 0.44 ± 0.01, 0.79 ± 0.01

C[C@@H]1NCN[C@@]1(N)C=O < C=N[C@@](N)(C=O)[C@H](C)N < C=NC(C)C(N)(N)C=O < CC(NCN)C(=N)C=O
0.00, 0.34 ± 0.03, 0.39 ± 0.03, 0.42 ± 0.03

CCC1=NCC(=O)NC1 < CCC1CNC(=O)C=N1 < CCC1CN=C(O)C=N1 < CCC1=CNC(O)C=N1 < CCC1=NC=C(O)NC1 < C=C(CC)/N=C\C(=N)O < OC1C=NC2(CC2)CN1 < CC[C@@]12CN1[C@H](O)C=N2 < CCC1=NC=C([OH2+])[N-]C1
0.00, 0.15 ± 0.03, 0.60 ± 0.03, 0.85 ± 0.03, 0.88 ± 0.03, 1.24 ± 0.03, 1.59 ± 0.03, 1.66 ± 0.03, 3.61 ± 0.03